Easiest reactions found, calculated (gas phase, electronic energies; from a machine-learned potential, ±0.5 kcal/mol)

product, barrier, reaction energy (kcal/mol)

Reactions of CP[SiH2]OOC=O
CPC1OO[SiH2]O1	26	-14
CPO[SiH2]OC=O	29	-107
CP[SiH](O)OC=O	38	-110
CP[SiH]1OCOO1	42	-26
CP[SiH]([O-])[OH+]C=O	49	-53